Lowest calculated barriers found (electronic energies, gas phase; products apart; closed-shell steps only)

CC1=C(F)CC(=O)C1C
1. C=C(F)/C(C)=C(/C)C=O; energy change 0.92 ± 0.03 eV, barrier 2.70 ± 0.03 eV
2. C/C=C(C)\C(F)=C/C=O; energy change 0.87 ± 0.03 eV, barrier 3.06 ± 0.03 eV
3. C/C=C(C)/C(F)=C\C=O; energy change 0.88 ± 0.03 eV, barrier 3.09 ± 0.03 eV
4. C[C@@H]1C(=O)C=C(F)[C@H]1C; energy change -0.16 ± 0.03 eV, barrier 3.24 ± 0.03 eV
5. CC1=C(F)C=C(O)C1C; energy change 0.47 ± 0.03 eV, barrier 3.25 ± 0.03 eV
6. C[C@@H]1C(=O)C=C(F)[C@@H]1C; energy change -0.11 ± 0.03 eV, barrier 3.26 ± 0.03 eV
7. CC1=C(O)CC(F)=C1C; energy change 0.48 ± 0.03 eV, barrier 3.39 ± 0.03 eV
8. CC1=C=CC(=O)C1C.F; energy change 2.97 ± 0.03 eV, barrier 4.38 ± 0.03 eV

---

CC1=CN1[SiH3]
1. CC=C=N[SiH3]; energy change -2.36 ± 0.02 eV, barrier 0.82 ± 0.09 eV
2. CC1=[N+]([SiH2-])C1; energy change -0.12 ± 0.02 eV, barrier 1.30 ± 0.02 eV

---

C=C1CC(=C)C(C)ON1
1. C=C(CC(C)=N)C(C)=O; energy change -1.95 ± 0.03 eV, barrier 1.67 ± 0.03 eV
2. C=C1CC(=N)COC1C; energy change -1.58 ± 0.03 eV, barrier 1.86 ± 0.09 eV
3. C=C(C/C(C)=C/C)N=O; energy change 0.48 ± 0.03 eV, barrier 2.31 ± 0.03 eV

---

CP1CCC(=S)CN1O
1. C=C(S)CCP(C)#[N+][O-]; energy change 1.05 ± 0.09 eV, barrier 1.72 ± 0.03 eV
2. C=NP(C)CCC(O)=S; energy change -1.28 ± 0.03 eV, barrier 2.09 ± 0.03 eV
3. CP1(O)=NCC(=S)CC1; energy change -2.30 ± 0.03 eV, barrier 2.15 ± 0.09 eV
4. C=[N+]1P(C)CCC1(O)[S-]; energy change -0.83 ± 0.03 eV, barrier 2.25 ± 0.03 eV
5. CP(O)N1CCC(=S)C1; energy change -2.20 ± 0.03 eV, barrier 2.29 ± 0.09 eV
6. CP1CC=C(S)CN1O; energy change 0.06 ± 0.03 eV, barrier 2.61 ± 0.03 eV